Computed reactions and their energies (gas phase, electronic energies; reactants and products apart; closed-shell steps only; from a machine-learned potential)

reactant: CC1(N)CNC(=C=O)O1
product: C=C(N)CNC(=O)C=O
reaction energy: -31 ± 1 kcal/mol

reactant: CC1(N)CNC(=C=O)O1
product: CC1(N)CNC(=O)C1=O
reaction energy: -44 ± 1 kcal/mol

reactant: C1=CNCCC1.ClC1(Cl)CC1
product: ClC1(Cl)C[C@H]1[C@H]1CCCCN1
reaction energy: -22 ± 1 kcal/mol

reactant: C1=CNCCC1.ClC1(Cl)CC1
product: ClC1(Cl)C[C@H]1[C@@H]1CCCCN1
reaction energy: -21 ± 1 kcal/mol

reactant: C1=CNCCC1.ClC1(Cl)CC1
product: ClC1(Cl)C[C@H]1[C@H]1[CH-][NH2+]CCC1
reaction energy: 40 ± 1 kcal/mol

reactant: CC/C([O-])=C\C(C)=O
product: C/C=C(\[O-])CC(C)=O
reaction energy: 17 ± 1 kcal/mol

reactant: N=NC1=CC2=NN1S2.S=CC1=CCC1
product: [S-]/C=C1\CC[C@H]1N/N=C1\[C@@H]2C3=[N+]2N1S3
reaction energy: -29 ± 2 kcal/mol

reactant: N=NC1=CC2=NN1S2.S=CC1=CCC1
product: [S-]/C=C1\CC[C@H]1N/N=C1\[C@H]2C3=[N+]2N1S3
reaction energy: -30 ± 2 kcal/mol

reactant: N=NC1=CC2=NN1S2.S=CC1=CCC1
product: S=C[C@]12CC[C@H]1[C@@H]1C3=NN(S3)C1=NN2
reaction energy: -52 ± 2 kcal/mol

reactant: N=NC1=CC2=NN1S2.S=CC1=CCC1
product: S=C[C@]12CC[C@H]1[C@H]1C3=NN(S3)C1=NN2
reaction energy: -57 ± 2 kcal/mol

reactant: C/N=C(\C)CC(N)CS
product: CN[C@]1(C)C[C@H](N)CS1
reaction energy: -12 ± 1 kcal/mol

reactant: C/N=C(\C)CC(N)CS
product: CN[C@]1(C)C[C@@H](N)CS1
reaction energy: -12 ± 1 kcal/mol

reactant: C/N=C(\C)CC(N)CS
product: C=C(C)NC.N=CCS
reaction energy: 21 ± 1 kcal/mol

reactant: C/N=C(\C)CC(N)CS
product: CN[C@]1(C)C[C@@H](CS)N1
reaction energy: 10 ± 1 kcal/mol

reactant: C/N=C(\C)CC(N)CS
product: C/N=C(\C)C/C=C/S.N
reaction energy: 16 ± 1 kcal/mol

reactant: C/N=C(\C)CC(N)CS
product: C[C@H]1C[C@H](N)CSN1C
reaction energy: -3 ± 1 kcal/mol

reactant: S=C=C1NP1
product: P=[NH+]C#C[S-]
reaction energy: 5 ± 2 kcal/mol

reactant: S=C=C1NP1
product: N=C1PC1=S
reaction energy: 1 ± 1 kcal/mol

reactant: S=C=C1NP1
product: S=C1C2NP12
reaction energy: -7 ± 1 kcal/mol

reactant: S=C=C1NP1
product: S=[C-]C1=P[NH2+]1
reaction energy: 18 ± 2 kcal/mol

reactant: S=C=C1NP1
product: S=CC1=PN1
reaction energy: 2 ± 1 kcal/mol

reactant: C[SiH2][C@H]1[C@H](Br)[C@H]1C(O)=C=C=O
product: C[SiH2][C@H]1[C@H](Br)[C@H]1C(=O)C=C=O
reaction energy: -21 ± 1 kcal/mol

reactant: C[SiH2][C@H]1[C@H](Br)[C@H]1C(O)=C=C=O
product: C[SiH2]C[C@H](Br)[C@@H]1C(=O)C1=C=O
reaction energy: 4 ± 1 kcal/mol

reactant: C[SiH2][C@H]1[C@H](Br)[C@H]1C(O)=C=C=O
product: C/[SiH]=C/C(Br)/C=C(\O)C=C=O
reaction energy: 4 ± 1 kcal/mol

reactant: C[SiH2][C@H]1[C@H](Br)[C@H]1C(O)=C=C=O
product: C[SiH2][C@@H](CBr)[C@H]1C(=O)C1=C=O
reaction energy: 6 ± 1 kcal/mol

reactant: C[C@H]1C(=O)[C@@]1(C)O
product: C/C=C(\O)C(C)=O
reaction energy: -37 ± 1 kcal/mol

reactant: C1C[C@H]2O[C@H]2N1.C1N=C1C1CO1
product: C/N=C(\[C@H]1CO1)N1CC[C@H]2O[C@H]21
reaction energy: -43 ± 1 kcal/mol

reactant: C1C[C@H]2O[C@H]2N1.C1N=C1C1CO1
product: C1CN([C@@]2([C@H]3CO3)CN2)[C@@H]2O[C@H]12
reaction energy: -29 ± 1 kcal/mol

reactant: OC1C/C(=C/CP)CO1
product: O=CC/C(=C/CP)CO
reaction energy: 7 ± 1 kcal/mol

reactant: OC1C/C(=C/CP)CO1
product: C=C(CCP)COC=O
reaction energy: -3 ± 1 kcal/mol

reactant: OC1C/C(=C/CP)CO1
product: C=CC1=COC(O)C1.P
reaction energy: 19 ± 1 kcal/mol

reactant: OC1C/C(=C/CP)CO1
product: O.PC/C=C1/C=COC1
reaction energy: 14 ± 1 kcal/mol

reactant: OC1C/C(=C/CP)CO1
product: O/C=C/C(=C/CP)CO
reaction energy: 13 ± 1 kcal/mol

reactant: OC1C/C(=C/CP)CO1
product: C/C(=C/CP)COC=O
reaction energy: -4 ± 1 kcal/mol

reactant: C=C=C(F)C1CN1C
product: C=C/C(F)=C\CN=C
reaction energy: -31 ± 1 kcal/mol

reactant: C=C=C(F)C1CN1C
product: C#C/C(F)=C/N(C)C
reaction energy: -9 ± 1 kcal/mol

reactant: C=C=C(F)C1CN1C
product: C=C=C=C1CN1C.F
reaction energy: 24 ± 1 kcal/mol

reactant: C=C(C)C(F)(S)C=O
product: C=C(C)C(=S)C=O.F
reaction energy: 8 ± 1 kcal/mol

reactant: C=C(C)C(F)(S)C=O
product: CC1(C)SC1(F)C=O
reaction energy: -5 ± 1 kcal/mol

reactant: C=C(C)C(F)(S)C=O
product: C=CC.O=CC(F)=S
reaction energy: 21 ± 1 kcal/mol

reactant: C=C(C)C(F)(S)C=O
product: C=C1C[C@H](O)[C@@]1(F)S
reaction energy: 11 ± 1 kcal/mol

reactant: C=C(C)C(F)(S)C=O
product: C=C(C)C(F)=S.[CH]O
reaction energy: 74 ± 1 kcal/mol

reactant: C=C(C)C(F)(S)C=O
product: C=C(C)C(S)=C=O.F
reaction energy: 5 ± 1 kcal/mol

reactant: C=C(C)C(F)(S)C=O
product: C=C=C.O/C=C(/F)S
reaction energy: 45 ± 1 kcal/mol

reactant: C=C(C)C(F)(S)C=O
product: C=C1C[C@H](O)[C@]1(F)S
reaction energy: 8 ± 1 kcal/mol